[4+2] cycloaddition: 6 computed examples (gas phase, no zero-point energy; relative to separate molecules; machine-learned potential, ±0.9 kcal/mol)

barrier, reaction energy in kcal/mol
- C=COC(=S)Cl.O=c1nc(F)on1Cl → C=CO[C@]1(Cl)OC2=N[C@@](F)(ON2Cl)S1: 55, 53
- FC(F)=C(F)Cl.Fc1cnc(Cl)[nH]1 → FC1(F)[C@]2(Cl)N=C[C@@](F)(N2)[C@@]1(F)Cl: 25, -23
- BrC1C=NC1.FC#CC1=CC1 → FC1=C=C2C[C@H]2[C@@H]2[C@@H](Br)CN12: 13, -44
- C=C1CC(N)O1.Fc1ncoc1Cl → N[C@H]1C[C@@]2(C[C@@]3(Cl)O[C@@H]2N=C3F)O1: 23, -23
- C=C(F)C(=S)Cl.CC(=C=S)OO → C/C(OO)=C1/CC(F)=C(Cl)SS1: 4, -48
- C=C(F)C(=S)Cl.CC(=C=S)OO → CC1(OO)SC(Cl)=C(F)CC1=S: 12, -48